Loss of hydrogen fluoride, calculated (gas phase, electronic energies; closed-shell steps only; ±3 kJ/mol)

(barrier; kJ/mol)
BN(N)/C(=N\C)C(C)(F)CC | BN(N)/C(=N\C)C(=C)CC.F | 234
C[C@H](F)[C@@]12CC[C@@H]1CC2 | C=C[C@@]12CC[C@@H]1CC2.F | 247
O=COCCC(F)F | F.O=COC/C=C/F | 295
C=C(F)[C@]1(F)NOC[C@]1(O)S | C=C(F)C1=NOCC1(O)S.F | 185
O=COCCC(F)(F)F | F.O=COCC=C(F)F | 308
CC(=O)OC(F)CC#N | CC(=O)O/C=C/C#N.F | 256
C[C@H]1CN[C@H](F)[C@@H]1N | C[C@H]1CN=C[C@@H]1N.F | 168
C/C(S)=C(\F)NBS | CC(S)=C=NBS.F | 273
N[C@]1(F)OCCC[C@@H]1O | F.NC1=C(O)CCCO1 | 162